Easiest reactions found, calculated (electronic energies, gas phase; products apart; machine-learned potential)

C=C(N=S)C(C)(CBS)OC

| product | barrier (kcal/mol) | reaction energy (kcal/mol) |
|---|---|---|
| COC1(C)CB(S)C/C1=N\S | 27.3 ± 2.1 | -45.0 ± 2.1 |
| C=C=NS.CO/C(C)=C\BS | 39.4 ± 2.1 | 9.7 ± 2.1 |
| C=[O+]C(C)(CBS)/C(C)=N\[S-] | 44.7 ± 2.1 | 19.1 ± 2.1 |

---

C=C(OC)/C(N)=C(\O)C(C)C

| product | barrier (kcal/mol) | reaction energy (kcal/mol) |
|---|---|---|
| C=C=C(N)C(=O)C(C)C.CO | 49.3 ± 0.8 | 21.3 ± 0.8 |
| C=C(OC)C(N)C(=O)C(C)C | 67.0 ± 0.8 | -5.2 ± 0.8 |
| C=C(OC)C(N)=C=O.CCC | 99.4 ± 0.8 | 24.1 ± 0.8 |

---

CC[C@@H](F)O[C@](F)(BS)N=O

| product | barrier (kcal/mol) | reaction energy (kcal/mol) |
|---|---|---|
| CCC(=O)F.O/N=C(/F)BS | 42.9 ± 0.8 | -22.4 ± 0.8 |
| CC[C@@H](F)O[C@@]1(F)NOB1S | 49.1 ± 0.8 | -39.1 ± 0.8 |
| CCC(=O)F.FC1=NO[SH+][BH2-]1 | 55.6 ± 0.8 | 12.6 ± 0.8 |
| CCC1(F)OC(F)(N=O)[BH2-][SH+]1 | 56.5 ± 0.8 | 15.4 ± 0.8 |
| C/C=C/OC(F)(BS)N=O.F | 63.6 ± 0.8 | 23.6 ± 0.8 |
| C/C=C/F.O=NC(O)(F)BS | 68.1 ± 0.8 | 21.0 ± 0.8 |

---

C/C(O)=C/C(C)(C)P

| product | barrier (kcal/mol) | reaction energy (kcal/mol) |
|---|---|---|
| CC(=O)C=C(C)C.P | 46.5 ± 0.6 | 11.1 ± 0.6 |
| CC(=O)CC(C)(C)P | 63.7 ± 0.6 | -9.2 ± 0.6 |
| C.CC(=O)/C=C(/C)P | 65.3 ± 0.6 | 6.2 ± 0.6 |
| C[C@@H](O)[C@H]1PC1(C)C | 67.8 ± 2.1 | -0.1 ± 0.6 |